Retro-[2+1] cycloaddition: 6 computed examples (gas phase, electronic energies; machine-learned potential, ±2 kJ/mol)

barrier in kJ/mol
CC1(N=O)OC1=O>>CC#[N+][O-].O=C=O  45
CC1(N=O)OC1=O>>CC(=O)N=O.[C-]#[O+]  98
CC(C)C1(C)OC1=O>>CC(=O)C(C)C.[C-]#[O+]  119
CNC1=NC1NN>>CNC#N.[CH]NN  127
CN1SC1=O>>CN=S.[C-]#[O+]  141
NCC/N=C1/CS1>>C=S.[C-]#[N+]CCN  142